Substituent effects on [R]C=C=O with water (addition), calculated (gas phase, no zero-point energy; relative to separate molecules; lowest routes found; ±0.5 kcal/mol)

R = acetoxy: CC(=O)OC=C=O.O → CC(=O)OC=C(O)O

R,barrier / kcal/mol,reaction energy / kcal/mol
fluoro,28,-23
methoxy,29,-22
bromo,33,-18
fluoromethyl,34,-14
ethynyl,35,-18
acetoxy,35,-19
vinyl,35,-13
2-hydroxyethyl,36,-16
4-methoxyphenyl,36,-13
H,37,-10
silyl,40,-8
dihydroxyboryl,44,-12